Calculated barriers (electronic energies, gas phase; relative to separate molecules; machine-learned potential)

reactant: F.O=C=CC(F)F
product: O=C(F)CC(F)F
barrier: 133 ± 2 kJ/mol

reactant: F.O=C=CC(F)F
product: O/C(F)=C/C(F)F
barrier: 171 ± 2 kJ/mol

reactant: F.O=C=CC(F)F
product: O/C(F)=C\C(F)F
barrier: 174 ± 2 kJ/mol


reactant: F.O=C=CC1CO1
product: O=C(F)CC1CO1
barrier: 126 ± 2 kJ/mol

reactant: F.O=C=CC1CO1
product: O/C(F)=C\C1CO1
barrier: 172 ± 2 kJ/mol

reactant: F.O=C=CC1CO1
product: O/C(F)=C/C1CO1
barrier: 180 ± 2 kJ/mol

reactant: F.O=C=CC1CO1
product: FCC1CO1.[C-]#[O+]
barrier: 220 ± 2 kJ/mol

reactant: F.O=C=CC1CO1
product: O=C[C@@H](F)[C@H]1CO1
barrier: 300 ± 2 kJ/mol


reactant: F.O=C=COC(F)(F)F
product: O=C(F)COC(F)(F)F
barrier: 103 ± 3 kJ/mol

reactant: F.O=C=COC(F)(F)F
product: O/C(F)=C\OC(F)(F)F
barrier: 150 ± 3 kJ/mol

reactant: F.O=C=COC(F)(F)F
product: FC(F)(F)F.O=C=CO
barrier: 340 ± 3 kJ/mol


reactant: F.O=C=CCl
product: O=C(F)CCl
barrier: 122 ± 1 kJ/mol

reactant: F.O=C=CCl
product: O/C(F)=C\Cl
barrier: 165 ± 2 kJ/mol

reactant: F.O=C=CCl
product: Cl.O=C=CF
barrier: 233 ± 9 kJ/mol

reactant: F.O=C=CCl
product: FCCl.[C-]#[O+]
barrier: 254 ± 2 kJ/mol


reactant: Cc1ccc(C=C=O)cc1.F
product: Cc1ccc(CC(=O)F)cc1
barrier: 133 ± 3 kJ/mol

reactant: Cc1ccc(C=C=O)cc1.F
product: CC1=CCC(F)(C=C=O)C=C1
barrier: 247 ± 3 kJ/mol

reactant: Cc1ccc(C=C=O)cc1.F
product: CC1(F)C=CC(C=C=O)=CC1
barrier: 253 ± 3 kJ/mol

reactant: Cc1ccc(C=C=O)cc1.F
product: C[C@@H]1C=CC(C=C=O)=C[C@H]1F
barrier: 253 ± 3 kJ/mol

reactant: Cc1ccc(C=C=O)cc1.F
product: CC1=CC=C(C=C=O)C(F)C1
barrier: 255 ± 3 kJ/mol

reactant: Cc1ccc(C=C=O)cc1.F
product: C[C@H]1C=C[C@@](F)(C=C=O)C=C1
barrier: 265 ± 3 kJ/mol

reactant: Cc1ccc(C=C=O)cc1.F
product: Cc1ccc(C(F)C=O)cc1
barrier: 277 ± 3 kJ/mol


reactant: C=C(C)C=C=O.F
product: CC(C)=CC(=O)F
barrier: 110 ± 2 kJ/mol

reactant: C=C(C)C=C=O.F
product: C=C(C)CC(=O)F
barrier: 138 ± 2 kJ/mol

reactant: C=C(C)C=C=O.F
product: CC(C)(F)C=C=O
barrier: 160 ± 2 kJ/mol

reactant: C=C(C)C=C=O.F
product: CC(C=C=O)CF
barrier: 236 ± 2 kJ/mol


reactant: F.N#Cc1ccc(C=C=O)cc1
product: N#Cc1ccc(CC(=O)F)cc1
barrier: 141 ± 4 kJ/mol

reactant: F.N#Cc1ccc(C=C=O)cc1
product: N#Cc1ccc(/C=C(\O)F)cc1
barrier: 170 ± 4 kJ/mol

reactant: F.N#Cc1ccc(C=C=O)cc1
product: N#CC1=CC=C(C=C=O)C(F)C1
barrier: 267 ± 4 kJ/mol

reactant: F.N#Cc1ccc(C=C=O)cc1
product: N#CC1(F)C=CC(C=C=O)=CC1
barrier: 295 ± 4 kJ/mol

reactant: F.N#Cc1ccc(C=C=O)cc1
product: N#CC1=C[C@@H](F)[C@H](C=C=O)C=C1
barrier: 297 ± 4 kJ/mol

reactant: F.N#Cc1ccc(C=C=O)cc1
product: N#CC1=CC(F)/C(=C/C=O)C=C1
barrier: 386 ± 4 kJ/mol


reactant: O=C=CCC(=O)O.S
product: O=C(O)CCC(=O)S
barrier: 145 ± 2 kJ/mol

reactant: O=C=CCC(=O)O.S
product: O=C(O)C/C=C(/O)S
barrier: 159 ± 2 kJ/mol

reactant: O=C=CCC(=O)O.S
product: O=C=CCC(O)(O)S
barrier: 172 ± 2 kJ/mol

reactant: O=C=CCC(=O)O.S
product: O.O=C=CCC(=O)S
barrier: 192 ± 2 kJ/mol